Easiest reactions found, calculated (electronic energies, gas phase; reactants and products apart; machine-learned potential)

product, barrier, reaction energy (eV)

Reactions of C/C=C(\N=C(/C)[SiH3])NC
C=C/C(=N\C(C)[SiH3])NC	1.49 ± 0.03	-0.17 ± 0.03  ([1,5] hydrogen shift)
CCC(=N/C)/N=C(\C)[SiH3]	2.53 ± 0.03	-0.25 ± 0.03  ([1,3] hydrogen shift)
C/C=C(/NC)N1[SiH2]C1C	2.99 ± 0.03	+0.19 ± 0.03
Reactions of O=C1C(Cl)=NC2=C1NOC2
N=C1C(=O)C(Cl)=[N+]=C1C[O-]	1.17 ± 0.03	+0.55 ± 0.09  (ring opening)
[O-]C1=C2[NH2+]OC=C2N=C1Cl	2.67 ± 0.03	+1.04 ± 0.03  (hydrogen shift)
O=C1C2=NOCC2=NC1Cl	3.22 ± 0.03	-0.78 ± 0.03  ([1,5] hydrogen shift)
Reactions of CC(C)C1NC1=N
CC(C)C=N.[C-]#[NH+]	1.61 ± 0.02	+0.24 ± 0.02  (retro-[2+1] cycloaddition)
CC(C)CN=C=N	2.17 ± 0.02	-1.03 ± 0.02
CC(C)=CC(=N)N	2.28 ± 0.02	-1.35 ± 0.02
CC(C)C1N=C1N	3.04 ± 0.02	-0.20 ± 0.02  ([1,3] hydrogen shift)
CC(C)CNC#N	3.52 ± 0.03	-1.20 ± 0.02
Reactions of C=C(O)SOC.S=N[C@@H]1C[C@H]1Cl
COSC(=O)CN(S)[C@@H]1C[C@H]1Cl	0.38 ± 0.09	-1.86 ± 0.09  (addition)
Reactions of CC/C(C)=C(\C)C(C)(N)F
CC/C(C)=C(\C)C(C)=N.F	1.61 ± 0.03	+0.53 ± 0.03  (loss of hydrogen fluoride)
C=C(CC)/C(C)=C(/C)N.F	1.82 ± 0.03	+0.63 ± 0.03  (loss of hydrogen fluoride)
C=C(F)/C(C)=C(\C)CC.N	3.36 ± 0.03	+0.99 ± 0.03  (loss of ammonia)
CC[C@@]1(C)N[C@](C)(F)[C@@H]1C	3.60 ± 0.09	+0.07 ± 0.03
Reactions of C/C=C(\S)CS.SC1NC=CO1
C[C@@H](C(=S)CS)[C@H]1CO[C@H](S)N1	0.95 ± 0.04	-1.16 ± 0.04  (addition)
C[C@@H](C(=S)CS)[C@@H]1CN[C@H](S)O1	1.01 ± 0.04	-1.13 ± 0.04  (addition)
C[C@@H](C(=S)CS)[C@H]1CN[C@@H](S)O1	1.04 ± 0.04	-1.09 ± 0.04  (addition)
CC[C@@](S)(CS)[C@@H]1C=N[C@@H](S)O1	1.41 ± 0.04	-1.23 ± 0.04  (addition)